Computed reactions and their energies (gas phase, no zero-point energy; reactants and products apart; closed-shell steps only; machine-learned potential, ±0.7 kcal/mol)

# C=P.COC1=CCC1
- COC1=CCC1CP: energy change -25.7 kcal/mol
- C=PC1(OC)CCC1: energy change -24.5 kcal/mol
# C=CCc1cccnc1C(N)=O
- C=CCc1cccnc1C(=N)O: energy change 15.9 kcal/mol
- N=C1OCCCc2cccnc21: energy change 11.1 kcal/mol
- C=C[C@@H]1[C@@H]2C=CN=C(C(N)=O)[C@H]12: energy change 32.2 kcal/mol
- NC(=O)[C@@]12N=C[C@H]3C=C1C[C@@H]2C3: energy change 58.9 kcal/mol
- O=C1NCCCc2cccnc21: energy change -7.1 kcal/mol
# CC/N=C(\N)N(/C=C\O)CF
- CC/N=C(\N)O/C=C\NCF: energy change 3.8 kcal/mol
- CC/N=C(\[NH-])[NH+](/C=C\O)CF: energy change 35.4 kcal/mol
- CC/N=C\N.O=C/C=N/CF: energy change 21.8 kcal/mol
# O=C=NC1=C=C2CC2=C1
- C=C1C#CC(N=C=O)=C1: energy change -28.2 kcal/mol
- O=CN=C1C#CCC#C1: energy change 19.2 kcal/mol
# c1ccc(C2CCC2)nc1
- C=CC(C)c1ccccn1: energy change -3.4 kcal/mol
# CC(C)C1=CCC1.[N-]=[N+]=N
- CC(C)[C@@]12CC[C@@H]1N=NN2: energy change -30.5 kcal/mol
- CC(C)[C@@]12CC[C@@H]1NN=N2: energy change -30.9 kcal/mol
- CC(C)[C@@H]1CC[C@H]1N=[N+]=[N-]: energy change -24.2 kcal/mol
- CC(C)C1=CCC1[N+](=N)[NH-]: energy change 4.5 kcal/mol
# Br.Fc1ccc(C2=CCC2)cc1
- Fc1ccc(C2(Br)CCC2)cc1: energy change -20.8 kcal/mol
- FC1=CC/C(=C2/CCC2Br)C=C1: energy change 8.1 kcal/mol
- Fc1ccc([C@@H]2CC[C@H]2Br)cc1: energy change -21.6 kcal/mol
- FC1=CCC(Br)(C2=CCC2)C=C1: energy change 15.8 kcal/mol
- FC1=C[C@@H](Br)[C@H](C2=CCC2)C=C1: energy change 16.6 kcal/mol
# CCOC[C@@H](OC)[C@H](N)F
- CCOC/C(=C/N)OC.F: energy change 16.4 kcal/mol
- CCOCC(C=N)OC.F: energy change 17.8 kcal/mol
- CCOC/C(=C\N)OC.F: energy change 18.1 kcal/mol
- C.CCO[C@@H]1O[C@H]1[C@H](N)F: energy change 15.5 kcal/mol
- CCN[C@H](F)[C@@H](CO)OC: energy change -2.5 kcal/mol
- CCOC[CH-][OH+]C.N=CF: energy change 97.7 kcal/mol